Isomers, calculated energies in kJ/mol (gas phase, electronic energies; best shapes found)

isomer,energy
CC(C)=[O+]C(C)(C)C,0
CCC(C)[O+]=C(C)C,3 ± 1
CC/C=[O+]/C(C)(C)C,27 ± 1
CC/C=[O+]/CC(C)C,62 ± 1

isomer,energy
CCCSC(=O)N(O)CC,0
CCN(O)C(=O)CCCS,12 ± 3
CCN(O)C1(O)CCCS1,35 ± 3

isomer,energy
CC(CF)CNC(=O)O,0
NCC(CF)CC(=O)O,42 ± 3
OC1(O)CC(CF)CN1,75 ± 3

isomer,energy
CC(=O)[C@H]1CCCO[C@H]1Cl,0
C[C@H]1[C@H]2CO[C@]1(C)[C@H](Cl)O2,46 ± 3
C=C[C@]1(C)OCCO[C@H]1Cl,111 ± 3
C/C=C(/C)C(Cl)OCC=O,116 ± 3
C=CC(C)(C=O)OCCCl,138 ± 3
C=CO[C@@H](Cl)[C@@](C)(O)C=C,140 ± 3
C=CC(C)(CCl)OCC=O,140 ± 3
C=CC(=C)C(Cl)OCCO,151 ± 3
C=C=C(C)C(Cl)OCCO,206 ± 3